Easiest reactions found, calculated (gas phase, electronic energies; products apart)

Start: SC(Cl)C12C=[PH]1N2

| product | barrier (kcal/mol) | reaction energy (kcal/mol) | kind |
|---|---|---|---|
| N=C(C=P)C(S)Cl | 27.8 ± 0.5 | +2.6 ± 0.5 |  |
| SC(Cl)C1=[NH+][P-]C1 | 30.7 ± 0.5 | +13.4 ± 0.5 |  |
| Cl[C@H]1S[C@@]12CPN2 | 36.6 ± 0.5 | -3.5 ± 0.5 |  |
| Cl.S=CC12C=[PH]1N2 | 37.2 ± 0.5 | +13.0 ± 0.5 | loss of hydrogen chloride |

* * *

Start: COC(C)(OC#CF)C(O)O

| product | barrier (kcal/mol) | reaction energy (kcal/mol) | kind |
|---|---|---|---|
| C=C(OC)C(O)O.O=C=CF | 32.2 ± 0.8 | -14.4 ± 0.8 |  |
| COC(C)(C=O)OC#CF.O | 46.8 ± 0.8 | +13.4 ± 0.8 | loss of water |
| CO[C@]1(C)O[C][C@@H](F)O[C@@H]1O | 58.2 ± 2.1 | -6.2 ± 0.8 |  |
| CO[C@]1(C)O[C][C@H](F)O[C@H]1O | 58.9 ± 0.8 | -7.6 ± 0.8 |  |
| C=C(OC#CF)C(O)O.CO | 77.5 ± 0.8 | +26.8 ± 0.8 | loss of methanol |